Isomers, calculated energies in eV (electronic energies, gas phase; best shapes found)

| isomer | energy |
|---|---|
| C[Si](C)(O)[Si](C)(C)N=O | 0.00 |
| C[Si](C)=[N+]([O-])C[SiH](C)O | 0.53 ± 0.09 |
| C[SiH](CO)[Si](C)(C)N=O | 2.14 ± 0.09 |

---

| isomer | energy |
|---|---|
| CCC1C=CNC=C1 | 0.00 |
| CC[C@H]1[C@H]2C=NC[C@H]21 | 0.47 ± 0.02 |
| CCC1=C[C@H]2N[C@H]2C1 | 0.69 ± 0.02 |
| CC[C-]1C=C[NH2+]C=C1 | 2.07 ± 0.02 |

---

| isomer | energy |
|---|---|
| CC(=N)CCC(C)=N | 0.00 |
| CCC(=N)CCC=N | 0.31 ± 0.02 |
| CC1=NNC(C)CC1 | 0.34 ± 0.03 |
| C[C@]12CC[C@H](C1)NN2 | 0.59 ± 0.02 |
| C=C1CCC(C)NN1 | 0.94 ± 0.02 |
| C=CNNC(=C)CC | 1.68 ± 0.02 |
| C=C1[CH-]CC(C)N[NH2+]1 | 3.52 ± 0.02 |
| C=C1C[CH-]C(C)[NH2+]N1 | 4.18 ± 0.02 |

---

| isomer | energy |
|---|---|
| CCC(=O)C(P)CC | 0.00 |
| CC[C@H]1OP[C@H]1CC | 0.21 ± 0.02 |
| C/C=C(\O)C(P)CC | 0.53 ± 0.02 |
| CC[C@H]1P[C@]1(O)CC | 0.62 ± 0.02 |